[1,3] hydrogen shift, calculated barrier (electronic energies, gas phase; closed-shell steps only; from a machine-learned potential)

(barrier; eV)
C=N[C@]1(S)N[C@@H]2C(=C)O[C@@]21N | C=N[C@]1([S-])[NH2+][C@@H]2C(=C)O[C@@]21N | 1.16 ± 0.03
FCC1CC/C1=N\C(=S)S | FCC1CC/C1=[NH+]\C(=S)[S-] | 1.25 ± 0.03
O=NPSCO | OCS/P=N/O | 1.59 ± 0.09
COCc1ccc(NC(C)=O)s1 | COCc1ccc(/N=C(\C)O)s1 | 1.86 ± 0.04
C=CC(S)=C=CC | C=CC(=S)/C=C/C | 1.89 ± 0.02
CS(=O)c1ccc(Br)s1 | [CH2-][S+](O)c1ccc(Br)s1 | 2.19 ± 0.03
CS(=O)c1ccc(N)s1 | [CH2-][S+](O)c1ccc(N)s1 | 2.24 ± 0.03
N=C=NC=O | N=CN=C=O | 2.32 ± 0.02
O=[N+]([O-])C(O)C=[N+]([O-])[O-] | O=[N+]([O-])C(O)[C]N([O-])O | 2.44 ± 0.03
C=C(O)C(CC)CCN | CCC(CCN)C(C)=O | 2.44 ± 0.03
CC(=N)CN=O | CC(=N)/C=N\O | 2.62 ± 0.02
C=C1CC1C(=S)SCO | C=C1C/C1=C(\S)SCO | 2.68 ± 0.03
FC(F)c1ccc(S)s1 | FC(F)c1ccc([S-])[sH+]1 | 2.77 ± 0.03
CCC(BO)C(C)=S | C=C(S)C(BO)CC | 2.79 ± 0.03
N/C=C/N(C[SiH3])CCl | [NH3+]/C=[C-]/N(C[SiH3])CCl | 2.81 ± 0.02
Nc1ccc(-c2ccc(O)s2)cc1 | Nc1ccc(C2=CCC(=O)S2)cc1 | 2.85 ± 0.04
CC(=O)Nc1ccc(O)s1 | C=C(O)Nc1ccc(O)s1 | 2.97 ± 0.03
C=C(N)/N=N/C1=NN(C)CN1 | CC(=N)/N=N/C1=NN(C)CN1 | 3.01 ± 0.03
CCC1C(=O)CCC1(C)C | CCC1C(O)=CCC1(C)C | 3.22 ± 0.02
Nc1cccs1 | N=C1CC=CS1 | 3.30 ± 0.02
Nc1ccc(C2CCC2)s1 | N=C1CC=C(C2CCC2)S1 | 3.31 ± 0.03
CC(=O)Cc1ccc(NC(C)=O)s1 | CC(=O)CC1=CC/C(=N/C(C)=O)S1 | 3.34 ± 0.04
C=CCc1ccc(C2CC2)s1 | C/C=C/c1ccc(C2CC2)s1 | 3.35 ± 0.03
Nc1ccc(-c2ccc(N)s2)cc1 | N=C1C=CC(c2ccc(N)s2)=CC1 | 3.53 ± 0.04
O=C=C1PCC1F | O=CC1=C(F)CP1 | 3.53 ± 0.02